Computed reactions and their energies (electronic energies, gas phase; products apart; ±0.6 kcal/mol)

C/C(=C\SCO)CC(C)(C)O
→ C=O.CC(C=S)CC(C)(C)O: ΔE = 21.9 kcal/mol  (loss of formaldehyde)
→ CC1(C)CC(C)(CSCO)O1: ΔE = 4.5 kcal/mol
→ C=C(C=S)CC(C)(C)O.CO: ΔE = 22.6 kcal/mol  (loss of methanol)
→ C.CC(=O)C/C(C)=C/SCO: ΔE = 8.8 kcal/mol  (loss of methane)

* * *

OC(=S)NC(P)C=S
→ O=C(S)NC(P)C=S: ΔE = -2.1 kcal/mol  ([1,3] hydrogen shift)
→ O/C(S)=[NH+]/C(P)=C\[S-]: ΔE = 26.1 kcal/mol  ([1,4] hydrogen shift)
→ OC1=N[C@@H](P)[C@H](S)S1: ΔE = -5.3 kcal/mol
→ O=C1N[C@@H](P)[C@H](S)S1: ΔE = -16.7 kcal/mol
→ P[C@@H]1NC(=S)O[C@H]1S: ΔE = -2.4 kcal/mol
→ O/C(S)=N\C(P)C=S: ΔE = 16.7 kcal/mol  ([1,3] hydrogen shift)
→ N=C(O)S.P=CC=S: ΔE = 26.8 kcal/mol
→ O=C1NC(P)CSS1: ΔE = -16.5 kcal/mol
→ OC1=NC(P)CSS1: ΔE = -5.8 kcal/mol